Isomers, calculated energies in kcal/mol (electronic energies, gas phase; best shapes found; ±0.6 kcal/mol)

| isomer | energy |
|---|---|
| O=CC1CC(C(=O)NS)=N1 | 0 |
| O=C(NS)C1=N[C@@H]2CO[C@H]12 | 24 |
| O=C(NS)C1=CC2CON12 | 57 |
| O/C(=N/S)C1=CC2CON12 | 68 |

---

| isomer | energy |
|---|---|
| CC(C)[C@@H]1OC(=O)C[C@@H]1C | 0 |
| CC(=O)CCC(=O)C(C)C | 11 |
| C=CC(OC(C)=O)C(C)C | 18 |
| CC(=O)OC/C=C/C(C)C | 18 |
| C=C1OCCC(C(C)C)O1 | 35 |

---

| isomer | energy |
|---|---|
| N[C@H]1CC[C@H](OC=O)C1 | 0 |
| NC1(C(O)O)CC=CC1 | 8 |
| N[C@@]12CC[C@@H](C1)O[C@@H]2O | 8 |
| N[C@@]1(C=O)CC[C@H](O)C1 | 10 |
| C[C@@H]1CCC(=N)[C@@H](O)O1 | 13 |
| CC[C@H]1CC(=N)[C@@H](O)O1 | 15 |

---

| isomer | energy |
|---|---|
| C=CC(C)OC(=O)CCOC | 0 |
| C/C=C/COC(=O)CCOC | 1 |
| COCCC(=O)OC1(C)CC1 | 6 |